Calculated reactions (electronic energies, gas phase; reactants and products apart; closed-shell steps only; from a machine-learned potential, ±0.6 kcal/mol)

reactant: CC(C)(Br)C[C:1](N)([OH:2])[OH:3]
product: CC(C)(Br)C[C:1](N)=[O:2].[OH2:3]
bonds: broken C1–O3, O2–H4; formed O3–H4
barrier: 34 kcal/mol
reaction energy: -6 kcal/mol

reactant: CC(C)(Br)C[C:1](O)([NH2:2])[OH:3]
product: CC(C)(Br)C[C:1](O)=[O:3].[NH3:2]
bonds: broken C1–N2, O3–H4; formed N2–H4
barrier: 36 kcal/mol
reaction energy: -4 kcal/mol

reactant: C[C:1](C)([Br:2])[CH2:3]C(N)(O)O
product: C[C:1](C)=[CH:3]C(N)(O)O.[BrH:2]
bonds: broken C1–Br2, C3–H4; formed Br2–H4
barrier: 46 kcal/mol
reaction energy: 23 kcal/mol

reactant: CC(C)(Br)C[C:1](O)([NH2:2])[OH:3]
product: CC(C)(Br)C[C:1](O)=[NH:2].[OH2:3]
bonds: broken C1–O3, N2–H4; formed O3–H4
barrier: 51 kcal/mol
reaction energy: 8 kcal/mol

reactant: C[C:1](C)([Br:2])[CH2:3][C:4](N)(O)O
product: C[C:1](C)([CH2:3][Br:2])[C:4](N)(O)O
bonds: broken C1–Br2, C3–C4; formed C1–C4, Br2–C3
barrier: 70 kcal/mol
reaction energy: 2 kcal/mol

reactant: CC(C)(Br)[CH2:1][C:2](N)(O)[OH:3]
product: CC(C)(Br)[CH3:1].N[C:2](O)=[O:3]
bonds: broken C1–C2, O3–H4; formed C1–H4
barrier: 70 kcal/mol
reaction energy: -12 kcal/mol


reactant: CC1S[NH:1][C:2]1=N.Cl[C@H]1[C@@H](Br)[PH:3]1
product: C[C@H](S[NH2:1])[C:2](=N)[P:3]1[C@H](Br)[C@@H]1Cl
bonds: broken N1–C2, P3–H4; formed N1–H4, C2–P3
barrier: 49 kcal/mol
reaction energy: -25 kcal/mol

reactant: CC1S[NH:1][C:2]1=N.Cl[C@H]1[C@@H](Br)[PH:3]1
product: C[C@H](S[NH:1][P:3]1[C@H](Br)[C@@H]1Cl)[CH:2]=N
bonds: broken N1–C2, P3–H4; formed N1–P3, C2–H4
barrier: 55 kcal/mol
reaction energy: -28 kcal/mol

reactant: CC1SN[C:1]1=[NH:2].Cl[C@H]1[C@@H](Br)[PH:3]1
product: C[C@@H]1SN[C@H:1]1[NH:2][P:3]1[C@H](Br)[C@@H]1Cl
bonds: broken P3–H4; formed C1–H4, N2–P3
barrier: 59 kcal/mol
reaction energy: -20 kcal/mol

reactant: CC1S[NH:1][C:2]1=[NH:3].Cl[C@H]1[C@@H](Br)[PH:4]1
product: C[C@H](S[NH2:1])[C:2][NH:3][P:4]1[C@H](Br)[C@@H]1Cl
bonds: broken N1–C2, P4–H5; formed N1–H5, N3–P4
barrier: 59 kcal/mol
reaction energy: 8 kcal/mol


reactant: C[NH:1]/N=C(/CCO)[SH:2]
product: C/[N:1]=N/[C-](CCO)[SH2+:2]
bonds: broken N1–H3; formed S2–H3
barrier: 61 kcal/mol
reaction energy: 59 kcal/mol

reactant: CN/N=C(\S)[CH2:1][CH2:2][OH:3]
product: CN/N=C(\S)[CH3:1].[CH2:2]=[O:3]
bonds: broken C1–C2, O3–H4; formed C1–H4
barrier: 96 kcal/mol
reaction energy: 20 kcal/mol


reactant: CC1(C)C[C:1]1([F:2])[SH:3]
product: CC1(C)C[C:1]1=[S:3].[FH:2]
bonds: broken C1–F2, S3–H4; formed F2–H4
barrier: 51 kcal/mol
reaction energy: 17 kcal/mol

reactant: C[C:1]1(C)C[C:2]1(F)[SH:3]
product: C[CH:1](C)C[C:2](F)=[S:3]
bonds: broken C1–C2, S3–H4; formed C1–H4
barrier: 56 kcal/mol
reaction energy: -16 kcal/mol

reactant: CC1(C)[CH2:1][C:2]1(F)[SH:3]
product: CC(C)([CH3:1])[C:2](F)=[S:3]
bonds: broken C1–C2, S3–H4; formed C1–H4
barrier: 58 kcal/mol
reaction energy: -17 kcal/mol

reactant: CC1(C)[CH2:1][C:2]1(S)[F:3]
product: CC1(C)[CH:1]=[C:2]1S.[FH:3]
bonds: broken C1–H4, C2–F3; formed F3–H4
barrier: 70 kcal/mol
reaction energy: 33 kcal/mol


reactant: O=C(O)C1=C[CH2:1][O:2]1
product: O=C(O)C(C=[CH2:1])=[O:2]
bonds: broken C1–O2
barrier: 28 kcal/mol
reaction energy: -27 kcal/mol

reactant: O=[C:1]([OH:2])[C:3]1=CCO1
product: C1=[CH:3]OC1.O=[C:1]=[O:2]
bonds: broken C1–C3, O2–H4; formed C3–H4
barrier: 73 kcal/mol
reaction energy: -5 kcal/mol

reactant: OC(C1=C[CH2:2]O1)=[O:1]
product: OC(=C1C=[CH:2]O1)[OH:1]
bonds: broken C2–H3; formed O1–H3
barrier: 78 kcal/mol
reaction energy: 27 kcal/mol


reactant: C/[C:2](=N/[CH3:1])NS.C[C:4](SO)=[CH2:3]
product: C[C@:2](N=[CH2:1])(NS)[CH2:3][C@H:4](C)SO
bonds: broken C1–H5; formed C2–C3, H5–C4
barrier: 47 kcal/mol
reaction energy: -13 kcal/mol